Lowest calculated barriers found (gas phase, electronic energies; closed-shell steps only; from a machine-learned potential, ±1 kcal/mol)

CC(=O)NCc1cccc(P(C)C)c1
→ CC1=NC[C@@H]2C=C(P(C)C)C=C[C@H]2O1: activation energy 91 kcal/mol; ΔE 36 kcal/mol